Computed activation energies (gas phase, electronic energies; closed-shell steps only; machine-learned potential)

CC(N)CCC[SiH3]
→ C=CCCC[SiH3].N: barrier 72.4 ± 0.5 kcal/mol  (loss of ammonia)
→ C/C=C\CC[SiH3].N: barrier 75.5 ± 0.5 kcal/mol  (loss of ammonia)
→ CCCCC[SiH2]N: barrier 81.4 ± 0.5 kcal/mol
→ C.N=CCCC[SiH3]: barrier 86.1 ± 2.1 kcal/mol  (loss of methane)
→ CC=N.CCC[SiH3]: barrier 102.7 ± 0.5 kcal/mol
CCO[C@H](CC=O)[C@@H](C)F
→ C=CC(CC=O)OCC.F: barrier 61.2 ± 0.7 kcal/mol  (loss of hydrogen fluoride)
→ C/C=C(\CC=O)OCC.F: barrier 65.2 ± 0.7 kcal/mol  (loss of hydrogen fluoride)
→ CCO[C@H](/C=C/O)[C@@H](C)F: barrier 68.8 ± 0.7 kcal/mol  ([1,3] hydrogen shift)
→ C=C.C[C@@H](F)[C@H](O)CC=O: barrier 70.5 ± 0.7 kcal/mol  (loss of ethylene)
→ CCO[C@H](/C=C\O)[C@@H](C)F: barrier 71.2 ± 0.7 kcal/mol  ([1,3] hydrogen shift)
→ C=C=O.CC.CC(F)C=O: barrier 90.3 ± 0.7 kcal/mol
C/C=C/CC(C)=C=CBr
→ Br.C#C/C(C)=C/C=C/C: barrier 46.4 ± 0.7 kcal/mol  (loss of hydrogen bromide)
→ CC[C@H]1C[C@@]1(C)C#CBr: barrier 49.7 ± 0.6 kcal/mol
→ C=C1CC(CC)/C1=C\Br: barrier 62.0 ± 2.1 kcal/mol
→ CC1=CCC(C)/C1=C/Br: barrier 65.5 ± 0.7 kcal/mol
→ C=C1CCC(C)/C1=C\Br: barrier 67.7 ± 2.1 kcal/mol
→ C=C1CCC(C)/C1=C/Br: barrier 68.6 ± 2.1 kcal/mol
C=COC(C)(Cl)N=C
→ C/C(Cl)=N/CCC=O: barrier 25.2 ± 0.6 kcal/mol  ([3,3] sigmatropic shift)
→ C=CO/C(C)=N\CCl: barrier 30.0 ± 0.6 kcal/mol  ([1,3] shift of a group)
→ C=COC(=C)N=C.Cl: barrier 31.9 ± 0.6 kcal/mol  (loss of hydrogen chloride)
→ CC1=NCCC(Cl)O1: barrier 36.6 ± 0.6 kcal/mol
→ CC1=NCC(CCl)O1: barrier 42.1 ± 0.6 kcal/mol
→ C/N=C(/C)Cl.C=C=O: barrier 46.7 ± 0.6 kcal/mol  (loss of ketene)
→ C=NC(=C)Cl.CC=O: barrier 50.2 ± 0.6 kcal/mol  (loss of acetaldehyde)
C#CC(/C(CBr)=N/C)=C(\C)N
→ C#C/C(C(C)=N)=C(\CBr)NC: barrier 6.2 ± 0.8 kcal/mol  ([1,5] hydrogen shift)
→ C=C=C(C(=C)N)/C(CBr)=N/C: barrier 51.6 ± 0.8 kcal/mol  ([1,5] hydrogen shift)
CSC1=C(CN)C(C)C=NC1
→ CS[C@H]1C=N[C@@H]2[C@H](C)[C@]12CN: barrier 57.1 ± 0.9 kcal/mol
→ C#N.C=C(SC)/C(=C\C)CN: barrier 59.1 ± 0.8 kcal/mol  (retro-[4+2] cycloaddition)
→ CSC1=C(CN)C(C)C=[NH+][CH-]1: barrier 61.9 ± 0.8 kcal/mol  ([1,2] hydrogen shift)
→ C.CC1C=NCC(=S)/C1=C/N: barrier 64.9 ± 0.8 kcal/mol  (loss of methane)
→ CS[C@H]1CN=C[C@H](C)[C@@]12CN2: barrier 80.4 ± 0.8 kcal/mol
→ CSC1=C2CN[C@H](NC1)[C@@H]2C: barrier 80.5 ± 0.8 kcal/mol
→ C=N.CSC1=CC(C)C=NC1: barrier 103.4 ± 0.8 kcal/mol